Easiest reactions found, calculated (electronic energies, gas phase; reactants and products apart; ±0.03 eV)

**CC(Cl)C1=CC1.CCC1C=C1**
* CCC1=C[C@@H]1C1([C@@H](C)Cl)CC1, activation energy 0.66 eV, ΔE -2.51 eV
* CC[C@@H]1C[C@H]1[C@H]1C/C1=C(\C)Cl, activation energy 0.81 eV, ΔE -3.04 eV

**CCC(C)(Cl)P(C)C**
* CCC(C)=P(C)(C)Cl, activation energy 1.61 eV, ΔE 0.37 eV
* C=C(CC)P(C)C.Cl, activation energy 1.77 eV, ΔE 0.89 eV
* C/C=C(/C)P(C)C.Cl, activation energy 1.80 eV, ΔE 0.83 eV
* CCC(C)(C)P(C)Cl, activation energy 2.32 eV, ΔE -0.60 eV

**O=C1CCNC1.OC/N=C\Cl**
* Cl.O=C1CCN(/C=N\CO)C1, activation energy 0.67 eV, ΔE -0.28 eV
* OCNC(Cl)OC1=CCNC1, activation energy 1.65 eV, ΔE -0.02 eV
* O/C=N/[C@@H](Cl)[C@@]1(O)CCNC1, activation energy 1.72 eV, ΔE -1.03 eV